Isomers by computed energy, eV (gas phase, electronic energies; best shapes found; ±0.02 eV)

C=C1CC(C)C1=S  0.00
C=C1CC(C)=C1S  0.17
C=C1SC1=C(C)C  0.42
C#CC(S)=C(C)C  0.49
C=C=C(S)C(=C)C  0.52
C=C(C)C1=C(C)S1  0.81

---

CC(=O)NCC(=N)c1ccccc1  0.00
CC1=NCC(N)(c2ccccc2)O1  0.15
C/C(O)=N\CC(=N)c1ccccc1  0.58